Isomers by computed energy, kcal/mol (electronic energies, gas phase; best shapes found; machine-learned potential, ±0.5 kcal/mol)

| isomer | energy |
|---|---|
| CC(=O)/C=C(/C)Br | 0.0 |
| CC1(Br)C=CCO1 | 0.5 |
| C/C(Br)=C/CC=O | 4.6 |
| C=C(Br)/C=C/CO | 16.1 |
| C/C(Br)=C/C1CO1 | 26.7 |
| CC(Br)=C=CCO | 29.2 |